Calculated relative energies of isomers, kcal/mol (gas phase, electronic energies; best shapes found; machine-learned potential, ±0.5 kcal/mol)

isomer,energy
CC1(C)CN=CO1,0
C=C(C)CNC=O,2
CC(C)/C=N\C=O,10
C=C(C)C/N=C\O,17

isomer,energy
BC(CC)C(N)=O,0
B/C(CC)=C(\N)O,8
BC(CC)C(=N)O,11

isomer,energy
N=C1C=NC(NO)OC1,0
NC(=C=N/C=N\O)CO,17
NC1=C2NC(NO2)OC1,28
NC1=C=NC(NO)OC1,40
NC1([C]/N=C\NO)CO1,57

isomer,energy
CC(=N)C(=O)CBr,0
CC1(Br)NCC1=O,11
C[C@]1(Br)N2C[C@@]21O,42

isomer,energy
CN=C1NCCN1,0
CN=C=NCCN,20
CN1N=C1CCN,61

isomer,energy
C=C[C@H]1[C@@H](C)[C@@H]1Cl,0
C=C=CC(Cl)CC,3
C=C=CC(C)CCl,3